Calculated reactions (gas phase, electronic energies; products apart)

C#C[C@H](N(C)C)[C@:1]([SiH2]C)([OH:2])[Cl:3] → C#CC(N(C)C)[C:1]([SiH2]C)=[O:2].[ClH:3] (loss of hydrogen chloride): broken C1-Cl3, O2-H4; formed Cl3-H4; Ea = 33 ± 1 kcal/mol; ΔE = 13 ± 1 kcal/mol


CC/[C:1]([Cl:2])=[C:3](\C)[SiH2:4]C → CC[C:1]#[C:3]C.C[SiH2:4][Cl:2] (fragmentation): broken C1-Cl2, C3-Si4; formed Cl2-Si4; Ea = 49 ± 1 kcal/mol; ΔE = 4 ± 1 kcal/mol

C[SiH2]/C(=C(\Cl)[CH2:2][CH3:1])[CH3:3] → C[SiH2]C(C(Cl)=[CH2:2])=[CH2:3].[CH4:1] (loss of methane): broken C1-C2, C3-H4; formed C1-H4; Ea = 80 ± 2 kcal/mol; ΔE = 22 ± 1 kcal/mol

C/C(=C(/Cl)[CH2:1]C)[SiH2:2][CH3:3] → CC(/C(Cl)=[CH:1]/C)=[SiH2:2].[CH4:3] (loss of methane): broken C1-H4, Si2-C3; formed C3-H4; Ea = 96 ± 1 kcal/mol; ΔE = 45 ± 1 kcal/mol


CCC1([SH:1])CO[C:3](OC)=[CH:2]1 → CC[C@]12CO[C@:3](OC)([S:1]1)[CH2:2]2 (rearrangement): broken S1-H4; formed S1-C3, C2-H4; Ea = 38 ± 1 kcal/mol; ΔE = 5 ± 1 kcal/mol

CCC1([SH:1])CO[C:3](OC)=[CH:2]1 → CC[C@@]12CO[C@@H:3](OC)[C@@H:2]1[S:1]2 (rearrangement): broken S1-H4; formed S1-C2, C3-H4; Ea = 70 ± 2 kcal/mol; ΔE = -4 ± 1 kcal/mol

CO[C:4]1=C[C:3](S)([CH2:2][CH3:1])CO1 → CO[CH:4]1C=[C:3](S)CO1.[CH2:1]=[CH2:2] (loss of ethylene): broken C1-H5, C2-C3; formed C4-H5; Ea = 75 ± 1 kcal/mol; ΔE = 29 ± 1 kcal/mol